[R]CN=C with water (addition): calculated barriers against R (electronic energies, gas phase; relative to separate molecules; lowest routes found; from a machine-learned potential, ±0.6 kcal/mol)

R = 2-thienyl: C=NCc1cccs1.O → OCNCc1cccs1

barrier, kcal/mol
C=CCN=C.O → C=CCNCO: 41
C=NCc1ccc(OC)cc1.O → COc1ccc(CNCO)cc1: 45
C=NCc1cccs1.O → OCNCc1cccs1: 46
C=NC[N+](=O)[O-].O → O=[N+]([O-])CNCO: 44
C=NC[Si](C)(C)C.O → C[Si](C)(C)CNCO: 45
C=NCCC(C)=O.O → CC(=O)CCNCO: 42
C=NCBr.O → OCNCBr: 49
C=NCO.O → OCNCO: 46
C=NCc1ccc(C(F)(F)F)cc1.O → OCNCc1ccc(C(F)(F)F)cc1: 42